[3+2] cycloaddition, calculated (gas phase, electronic energies; relative to separate molecules; closed-shell steps only)

(barrier, reaction energy; kJ/mol)
C=[O+][O-].N#C/C=C/O | O/C=C/C1=NCOO1 | -18 ± 2 | -238 ± 2
C=CC#N.C=[N+](C)[O-] | CN1CC(C#N)CO1 | 37 ± 2 | -125 ± 2
C=[N+](C)[O-].N#C/C=C/c1ccc(F)cc1 | CN1C[C@@H](C#N)[C@H](c2ccc(F)cc2)O1 | 39 ± 4 | -114 ± 4
C#[N+][O-].N#C/C=C\C=O | N#C[C@@H]1ON=C[C@@H]1C=O | 45 ± 3 | -148 ± 3
C=CC#N.C=[N+]=[N-] | N#CC1CN=NC1 | 51 ± 2 | -146 ± 2
C=[N+](C)[O-].N#C/C=C\CCl | CN1CN=C(/C=C\CCl)O1 | 55 ± 3 | -99 ± 3
C#[N+][O-].C=CC#N | C=Cc1ncno1 | 61 ± 2 | -229 ± 2
CN=[N+]=[N-].N#C/C=C/CC(=O)O | CN1N=N[C@@H](C#N)[C@@H]1CC(=O)O | 75 ± 4 | -99 ± 4
CS(=O)/C=C\C#N.[N-]=[N+]=N | CS(=O)C1NN=NC1C#N | 75 ± 3 | -99 ± 3
N#C/C=C\CC#N.O=[N+]([O-])O | N#C/C=C\CC1=NON(O)O1 | 190 ± 3 | 100 ± 3